Reactions found by calculation (gas phase, electronic energies; closed-shell steps only; from a machine-learned potential, ±0.9 kcal/mol)

reactant: NCC(C[c:1]1ccnc[cH:2]1)C(=O)[NH2:3]
product: NC[C@H]1C[C@:1]2(C=CN=C[CH2:2]2)[NH:3]C1=O
bonds: broken N3-H4; formed C1-N3, C2-H4
reaction energy: 20 kcal/mol
barrier: 84 kcal/mol

reactant: NCC([CH2:1]c1ccnc[cH:2]1)[C:3](N)=[O:4]
product: NC[C@H]1[CH:1]=C2C=CN=C[C@@H:2]2[C@@:3]1(N)[OH:4]
bonds: broken C1-H5; formed C2-C3, O4-H5
reaction energy: 40 kcal/mol
barrier: 86 kcal/mol

reactant: NCC(C[c:1]1ccnc[cH:2]1)C([NH2:3])=[O:4]
product: NC[C@H]1C[C@H:1]2C=CN=C[C@@H:2]2[O:4]C1=[NH:3]
bonds: broken N3-H5; formed C1-H5, C2-O4
reaction energy: 42 kcal/mol
barrier: 92 kcal/mol

reactant: NC(=O)C(C[NH2:1])C[c:2]1ccnc[cH:3]1
product: NC(=O)[C@H]1C[NH:1][C@@H:3]2C=NC=C[C@H:2]2C1
bonds: broken N1-H4; formed N1-C3, C2-H4
reaction energy: 21 kcal/mol
barrier: 119 kcal/mol